Isomers by computed energy, kJ/mol (electronic energies, gas phase; best shapes found; ±3 kJ/mol)

C#C/C(C=O)=C/C(C)N < C#CC1=CC(C)NOC1 < C=C=C1CON[C@@H]2C[C@H]12 < C#CC(=C)CC(C)N=O
0, 121, 177, 178

COCC(F)C(=O)CC(N)=O < COC/C(F)=C(\O)CC(N)=O < COC/C(F)=C(\O)CC(=N)O < COC/C(F)=C1/CC(N)(O)O1
0, 41, 94, 163

CC[C@H](C=O)[C@H](C)C#N < CCC1C(=O)C(N)=C1C < CC[C@@H]1C(=O)C(=N)[C@H]1C < C/C=C/C(C)C(=N)C=O < C=CC(CC)C(=O)C=N
0, 47, 65, 74, 79

BN1CC=CC1=O < BN1C=CCC1=O < Bn1cccc1O < BN/C=C\C=C=O
0, 6, 41, 106